Computed reactions, easiest found (gas phase, no zero-point energy; relative to separate molecules; products apart, ions in contact; closed-shell steps only; machine-learned potential)

reaction, barrier, reaction energy (kJ/mol)
CC#CNOC.CPC(C)Cl>>C/C=C(/NOC)P(C)C(C)Cl  172 ± 9  -192 ± 3
CNNC(C)=C=NC(C)O>>CC=O.CNNC(C)C#N  100 ± 3  -57 ± 3
CNNC(C)=C=NC(C)O>>C/N=[NH+]\[C-](C)/C=N\C(C)O  149 ± 3  -5 ± 3
CNNC(C)=C=NC(C)O>>C=CO.CNNC(C)C#N  152 ± 3  -18 ± 3
CNNC(C)=C=NC(C)O>>C=N.CC(=N)/C=N\C(C)O  156 ± 3  -72 ± 3
CNNC(C)=C=NC(C)O>>CC=O.CNNC(C)=C=N  205 ± 3  +60 ± 3
O[Si@@H]1CC(=S)O[C@@H](F)O1>>O=COC(=S)C[SiH](O)F  114 ± 3  -47 ± 3
O[Si@@H]1CC(=S)O[C@@H](F)O1>>[O-][Si@@H]1CC(=[SH+])O[C@@H](F)O1  182 ± 3  +172 ± 3
O[Si@@H]1CC(=S)O[C@@H](F)O1>>O=CO[SiH](O)CC(F)=S  219 ± 3  -18 ± 3
O[Si@@H]1CC(=S)O[C@@H](F)O1>>O[Si@@H]1C=C(S)O[C@@H](F)O1  228 ± 3  +20 ± 3
O[Si@@H]1CC(=S)O[C@@H](F)O1>>O=C(F)O[SiH](O)CC=S  290 ± 3  -32 ± 3
O[Si@@H]1CC(=S)O[C@@H](F)O1>>CC(=S)OC(F)O[SiH]=O  293 ± 3  +183 ± 3
CC#CC[SiH3].O=C1C2C(=O)N12>>CC#CC[SiH2]NC(=O)C=C=O  44 ± 3  -390 ± 3
CC#CC[SiH3].O=C1C2C(=O)N12>>C=C=C(C[SiH3])[C@@]1(O)[C@H]2C(=O)N21  137 ± 3  -60 ± 3
C#CC1=NN(C)O1.NSC=O>>CN1OC2=C=COC(SN)N21  167 ± 3  +84 ± 3
CN[C@@](Br)(CO)[C@H](N)O>>CNC(Br)(C=O)CO.N  185 ± 3  +61 ± 3
CN[C@@](Br)(CO)[C@H](N)O>>CNC(Br)(C=N)CO.O  240 ± 3  +66 ± 3
CNOC(C)=N.O/N=C\S>>CNOC(C)=[NH2+].O/N=C\[S-]  19 ± 3  -5 ± 3
C/C=C/C1=CCC1>>C=CC(=C)/C=C/C  152 ± 1  -22 ± 1
C/C=C/C1=CCC1>>C[C@@H]1C=C2CC[C@H]21  240 ± 1  +138 ± 1
C/C=C/C1=CCC1>>C=CC=C1CCC1  303 ± 1  +3 ± 1
C/C=C/C1=CCC1>>C1=C(C2CC2)CC1  307 ± 8  +45 ± 1